Easiest calculated reactions found for CSC(=O)CP(C)C, by partner (gas phase, no zero-point energy; reactants and products apart; closed-shell steps only; machine-learned potential)

- formonitrile oxide → CS/C=N\OC(=O)CP(C)C (barrier 18.6 ± 0.8 kcal/mol, reaction energy -31.9 ± 0.8 kcal/mol)
- formic acid → CSC(O)(CP(C)C)OC=O (barrier 19.2 ± 0.8 kcal/mol, reaction energy 6.3 ± 0.8 kcal/mol)
- hydrogen bromide → CP(C)CC(=O)Br.CS (barrier 22.3 ± 0.6 kcal/mol, reaction energy 6.1 ± 0.6 kcal/mol)
- hydrogen chloride → CSC(O)(Cl)CP(C)C (barrier 22.7 ± 0.6 kcal/mol, reaction energy 4.6 ± 0.6 kcal/mol)
- phosphaethene → CPO/C(=C/P(C)C)SC (barrier 26.5 ± 0.7 kcal/mol, reaction energy -13.3 ± 0.7 kcal/mol)
- methylamine → CNC(=O)CP(C)C.CS (barrier 30.6 ± 0.7 kcal/mol, reaction energy -6.7 ± 0.7 kcal/mol)
- hydrogen fluoride → CSC(O)(F)CP(C)C (barrier 36.0 ± 0.6 kcal/mol, reaction energy 3.8 ± 0.6 kcal/mol)
- nitrone → C=NC.CSC(=O)CP(C)(C)=O (barrier 36.0 ± 0.9 kcal/mol, reaction energy -65.9 ± 0.8 kcal/mol)
- methanol → COC(=O)CP(C)C.CS (barrier 37.7 ± 0.7 kcal/mol, reaction energy -4.7 ± 0.7 kcal/mol)
- ethanol → CCOC(=O)CP(C)C.CS (barrier 37.7 ± 0.8 kcal/mol, reaction energy -4.4 ± 0.8 kcal/mol)
- hydrogen sulfide → CSC(O)(S)CP(C)C (barrier 39.3 ± 0.6 kcal/mol, reaction energy 3.3 ± 0.6 kcal/mol)
- hydrogen cyanide → CS/C(=C/P(C)C)OC=N (barrier 44.4 ± 0.7 kcal/mol, reaction energy 13.0 ± 0.7 kcal/mol)
- 1,3-butadiene → C/C=C\CCP(C)CC(=O)SC (barrier 54.1 ± 2.2 kcal/mol, reaction energy -19.0 ± 0.8 kcal/mol)
- methyl vinyl ether → COCCO/C(=C\P(C)C)SC (barrier 55.9 ± 0.8 kcal/mol, reaction energy 11.0 ± 0.8 kcal/mol)
- isoprene → C=C(C)[C@H](C)[C@@H](C(=O)SC)P(C)C (barrier 76.7 ± 1.2 kcal/mol, reaction energy -18.6 ± 0.9 kcal/mol)
- trimethylphosphine → CP(C)CC=O.CSCP(C)C (barrier 97.3 ± 2.2 kcal/mol, reaction energy 15.7 ± 0.8 kcal/mol)